Isomers, calculated energies in kcal/mol (gas phase, no zero-point energy; best shapes found; ±0.8 kcal/mol)

CC(=O)SCc1ccncc1  0
C=C1C=CN=CC1OC(C)=S  45
C=C1O[C@H]2C=NC=C[C@@H]2CS1  46
CC(=O)SCC1=C=CN=CC1  75
C[C@]12O[C@@H]3C=N[C@H]1C=C3CS2  77